[1,2] shift of a group: 9 computed examples (electronic energies, gas phase; closed-shell steps only; machine-learned potential)

barrier, reaction energy in kcal/mol
C=C=C/N=N/C(S)(Br)CN | C=C=C[N-]/[N+](CN)=C(/S)Br | 51.3 ± 0.8 | 26.1 ± 0.7
COC#CNC(=O)OC | COC(=O)[NH+]=C=C(C)[O-] | 60.4 ± 0.7 | -13.6 ± 0.6
CC1OCN(C)SP1 | CC1OCN(C)[PH]1=S | 56.0 ± 2.1 | -22.0 ± 0.6
C/C=C(N)/N=C/SC(C)(C)S | C/C=C(N)/N=C/S[SH+][C-](C)C | 53.5 ± 0.8 | 38.7 ± 0.8
O=C1OCNC1(F)P | O=C1OCNC1=[PH2]F | 34.6 ± 0.6 | -2.5 ± 0.6
CP(C)C(O)OCCF | CP(C)(O)=COCCF | 66.8 ± 0.7 | 11.5 ± 0.6
BC(=O)N=C=O | O=C=N[BH2-]C#[O+] | 3.7 ± 0.4 | -31.8 ± 0.4
C1NNCON1 | [O-][NH+]1CNNC1 | 60.8 ± 2.0 | 17.3 ± 0.4
C[C@@H](P)[C@H](N)[C@](C)(S)PF | C[C-](PF)[SH+]C(N)C(C)P | 67.1 ± 0.8 | 40.9 ± 0.7